Calculated reaction energies (electronic energies, gas phase; reactants and products apart; closed-shell steps only)

Reactant: C=C(OC=S)C(C)N
Product: C=C(SC=O)C(C)N
Reaction energy: -12.8 ± 0.6 kcal/mol

Reactant: C=C(OC=S)C(C)N
Product: CC(N)C(=O)CC=S
Reaction energy: -12.4 ± 0.6 kcal/mol

Reactant: C=C(OC=S)C(C)N
Product: C#CC(C)N.O=CS
Reaction energy: 25.3 ± 0.6 kcal/mol

Reactant: C=C(OC=S)C(C)N
Product: C=C=C(C)N.O=CS
Reaction energy: 21.1 ± 0.6 kcal/mol

Reactant: C=C(OC=S)C(C)N
Product: C=C1O[C@H](S)C[C@H]1N
Reaction energy: -9.9 ± 0.6 kcal/mol

Reactant: CCN=C=S.[CH2-][S+](C)C
Product: CC/N=C(/[S-])C[S+](C)C
Reaction energy: -15.7 ± 0.6 kcal/mol

Reactant: CCN=C=S.[CH2-][S+](C)C
Product: CCN([C-]=S)C[S+](C)C
Reaction energy: 20.0 ± 0.7 kcal/mol

Reactant: C=C1C/C1=C/CC
Product: C/C=C\C1=C(C)C1
Reaction energy: -2.1 ± 0.3 kcal/mol

Reactant: C=C1C/C1=C/CC
Product: CC/C=C\C1=CC1
Reaction energy: 3.1 ± 0.3 kcal/mol

Reactant: CC(C)=C(C)C(=N)N
Product: C=C(C)C(C)=C(N)N
Reaction energy: 8.1 ± 0.6 kcal/mol

Reactant: CC(C)=C(C)C(=N)N
Product: CC(C)=C(C)C#N.N
Reaction energy: 5.3 ± 0.6 kcal/mol

Reactant: CC(C)=C(C)C(=N)N
Product: CC(C)C1(C)NC1=N
Reaction energy: 27.6 ± 0.6 kcal/mol

Reactant: C=C1CNC(C)=C1N
Product: CC1=[NH+]CC(C)=C1[NH-]
Reaction energy: 24.0 ± 2.1 kcal/mol

Reactant: C=C1CNC(C)=C1N
Product: CC(=N)C(N)=C1CC1
Reaction energy: 24.3 ± 0.6 kcal/mol

Reactant: C=C1CNC(C)=C1N
Product: CC1=NCC(C)=C1N
Reaction energy: -12.2 ± 0.6 kcal/mol

Reactant: C=C=C=C1CC[C@H](N)S[C@@H]1C
Product: C=C=C=C(CCC=N)C(C)S
Reaction energy: 18.0 ± 0.8 kcal/mol

Reactant: C=C=C=C1CC[C@H](N)S[C@@H]1C
Product: C=C=C=C(C/C=C/N)C(C)S
Reaction energy: 18.9 ± 0.8 kcal/mol

Reactant: C=C=C=C1CC[C@H](N)S[C@@H]1C
Product: CC#CC1=CC[C@H](N)S[C@@H]1C
Reaction energy: -10.5 ± 0.8 kcal/mol

Reactant: C=C=C=C1CC[C@H](N)S[C@@H]1C
Product: C=C=C=C(CC)C(C)SC=N
Reaction energy: 15.9 ± 0.8 kcal/mol